Lowest calculated barriers found (electronic energies, gas phase; reactants and products apart; closed-shell steps only)

Start: C=C(S)CBr.O=C1[C@H]2C[C@@]12Cl

| product | reaction energy (kJ/mol) | barrier (kJ/mol) |
|---|---|---|
| [O-]C1=CCC1(Cl)CC(=[SH+])CBr | -15 ± 9 | 55 ± 3 |
| S=C(CBr)CO[C@@H]1[C@H]2C[C@]21Cl | 2 ± 3 | 182 ± 3 |
| S/C(=C\Br)CO[C@@H]1[C@H]2C[C@]21Cl | -8 ± 3 | 213 ± 3 |

* * *

Start: CCC[C@]1(CC)C[C@H](C)[C@H]1Cl

| product | reaction energy (kJ/mol) | barrier (kJ/mol) |
|---|---|---|
| CCCC1(CC)C=C(C)C1.Cl | 97 ± 3 | 249 ± 3 |
| C/C=C/Cl.C=C(CC)CCC | 105 ± 3 | 282 ± 9 |

* * *

Start: C=NC#CCC(=C)N=C

| product | reaction energy (kJ/mol) | barrier (kJ/mol) |
|---|---|---|
| C=NC#CCC1=NCC1 | 7 ± 3 | 159 ± 3 |
| C=N[C][C@@]12C[C@]1(N=C)C2 | 129 ± 3 | 241 ± 3 |
| C=NC(=C)C=C=C=NC | -3 ± 3 | 300 ± 3 |

* * *

Start: O=NP1CNC(=O)C1=S

| product | reaction energy (kJ/mol) | barrier (kJ/mol) |
|---|---|---|
| N=O.O=C1NC=PC1=S | 106 ± 3 | 157 ± 3 |
| O=NP1CN=C(O)C1=S | 37 ± 3 | 209 ± 3 |

* * *

Start: CP[C@H](C)[C@@](O)(S)SS

| product | reaction energy (kJ/mol) | barrier (kJ/mol) |
|---|---|---|
| CPC(C)C(=S)SS.O | 18 ± 3 | 167 ± 3 |
| CPC(C)C(O)=S.SS | 35 ± 3 | 167 ± 3 |
| CPC(C)C(=O)SS.S | 6 ± 3 | 181 ± 3 |
| CCPC.OC(=S)SS | 40 ± 3 | 324 ± 3 |

* * *

Start: C=N[C@](C)(O)[C@H](C)Br

| product | reaction energy (kJ/mol) | barrier (kJ/mol) |
|---|---|---|
| C=N.CC(=O)C(C)Br | 62 ± 2 | 183 ± 2 |
| C=N[C@@](C)(Br)[C@@H](C)O | 9 ± 2 | 209 ± 2 |
| Br.C=CC(C)(O)N=C | 106 ± 2 | 236 ± 2 |
| C/N=C(/C)O.C=CBr | 89 ± 2 | 247 ± 2 |
| C=NC(=C)C(C)Br.O | 78 ± 2 | 288 ± 2 |
| C/C(=N\CO)C(C)Br | 7 ± 2 | 291 ± 2 |
| C=C(O)C(C)Br.C=N | 107 ± 2 | 301 ± 2 |

* * *

Start: C1OCC2NN=C1O2

| product | reaction energy (kJ/mol) | barrier (kJ/mol) |
|---|---|---|
| [O-]C1=N[NH+]=CCOC1 | -85 ± 2 | 92 ± 2 |
| C=C1N=NC(CO)O1 | -141 ± 2 | 240 ± 2 |
| [C-]#[N+]NC1COCO1 | -30 ± 2 | 254 ± 2 |

* * *

Start: O[C@H]1C[C@](O)(F)O1

| product | reaction energy (kJ/mol) | barrier (kJ/mol) |
|---|---|---|
| O=C(F)CC(O)O | -79 ± 2 | 176 ± 2 |
| O=CCC(O)(O)F | -59 ± 2 | 184 ± 2 |
| CC(O)OC(=O)F | -96 ± 2 | 325 ± 2 |